[1,5] hydrogen shift: 25 computed examples (gas phase, no zero-point energy; closed-shell steps only; machine-learned potential)

(barrier, reaction energy; eV)
CC/C(C#N)=N\C#CBr → C/C=C(\C#N)N=C=CBr: 2.00 ± 0.03, -0.66 ± 0.03
C=C=C(O)C(=N)O → C#C/C(O)=C(\N)O: 2.52 ± 0.02, 0.37 ± 0.02
C/C=N\C=C\CC → C=C/N=C\CCC: 1.81 ± 0.02, 0.11 ± 0.02
CO/C(C=N)=C1\CN1 → CO/C(=C/N)C1=NC1: 0.87 ± 0.02, -0.23 ± 0.02
COCC(N=O)c1cccs1 → COC/C(N=O)=C1/C=CCS1: 4.30 ± 0.03, 0.32 ± 0.09
COCC1C=CC=C/C1=[O+]\CCl → C=[O+]C[C@@H]1C=CC=C[C@H]1OCCl: 1.88 ± 0.04, 1.28 ± 0.04
C=NC1=C(C)C(=O)SC1 → C=C1C(=O)SC/C1=N/C: 1.64 ± 0.03, 0.36 ± 0.03
C=C(/C=C\C)C(=S)CC → C=C/C=C(\C)C(=S)CC: 1.57 ± 0.03, -0.22 ± 0.03
COC1=NCC=C1C → COC1=C(C)CC=N1: 1.55 ± 0.02, 0.49 ± 0.02
C=C(C)C1=C(C)C1OC → C=C1C(=C(C)C)C1OC: 2.04 ± 0.02, 0.21 ± 0.02
COCC(S)OC(=N)N → COCC([S-])OC(N)=[NH2+]: 0.54 ± 0.03, 0.40 ± 0.03
OBCc1ccco1 → OB/C=C1/C=CCO1: 3.77 ± 0.03, 0.31 ± 0.02
C#C/C(=C\C)CCl → C=C=C(C=C)CCl: 2.17 ± 0.02, 0.03 ± 0.02
C=CC1=NC(CC)C(Cl)=C1 → C=Cc1cc(Cl)c(CC)[nH]1: 1.57 ± 0.03, -0.54 ± 0.03
CN(C)C(CCN)N=O → C=[N+](C)C(CCN)[N-]O: 2.16 ± 0.09, 2.11 ± 0.09
C/C=C(/OC)C(=S)C(C)=O → C=C/C(OC)=C(\S)C(C)=O: 1.13 ± 0.03, -0.06 ± 0.03
BCc1ccccc1 → BCC1=C=CC=CC1: 4.90 ± 0.03, 3.27 ± 0.03
N=C([O-])CC1CCC1 → NC(=O)CC1[CH-]CC1: 1.64 ± 0.02, 1.48 ± 0.03
C=CC1=NC(CC)C(Cl)=C1 → C=CC1=CC(Cl)C(CC)=N1: 1.44 ± 0.03, 0.09 ± 0.03
C=CC(C)(N)/N=C\C → C=C[N-]C(C)([NH3+])C=C: 1.76 ± 0.02, 1.72 ± 0.03
CC1=CC=NC([SiH3])C1 → CC1C=CN=C([SiH3])C1: 1.88 ± 0.03, 0.12 ± 0.02
CN/C(C(=O)F)=C(/C)[SiH2]C → C=C([SiH2]C)/C(NC)=C(\O)F: 1.97 ± 0.03, 1.01 ± 0.03
C=C1N=CC1O → CC1=NC=C1O: 3.76 ± 0.02, 1.03 ± 0.02
CC(=O)[B-](Br)(C(C)=[OH+])C(F)=S → C=C(O)[B-](Br)(C(C)=O)C(F)=[SH+]: 1.28 ± 0.03, 1.27 ± 0.03
CC1=C2CC(C=C1)O2 → CC1=CCC2C=C1O2: 2.42 ± 0.02, 0.03 ± 0.02